Calculated relative energies of isomers, eV (electronic energies, gas phase; best shapes found; ±0.03 eV)

isomer,energy
C#CS/C(=C/C)CC,0.00
C/C=C(\CC)C1=CS1,0.28
CCC1=[S+][C-]=CC1C,0.86
C=[C-]/[S+]=C(\C=C)CC,1.23

---

isomer,energy
CC1C=C(Cl)N(BO)C1,0.00
CC1C=C(Cl)N(O)BC1,2.98
CC1C=C(Cl)N2[OH+][BH-]2C1,3.68
C[C@@H]1CBN2O[C@]2(Cl)C1,3.87